[R]CN=C(C)OC ([1,3] hydrogen shift): computed barriers against R (gas phase, no zero-point energy; closed-shell steps only; lowest routes found; from a machine-learned potential, ±0.6 kcal/mol)

R = carboxymethyl: CO/C(C)=N\CCC(=O)O → C=C(NCCC(=O)O)OC

barrier, kcal/mol
CO/C(C)=N\CCO → C=C(NCCO)OC: 65.0
COC(=O)C/N=C(/C)OC → C=C(NCC(=O)OC)OC: 65.4
CO/C(C)=N\CCCl → C=C(NCCCl)OC: 63.3
CO/C(C)=N\CCF → C=C(NCCF)OC: 64.6
CO/C(C)=N\CC=O → C=C(NCC=O)OC: 64.8
CO/C(C)=N\CCC(=O)O → C=C(NCCC(=O)O)OC: 63.8